Computed reactions, easiest found (gas phase, electronic energies; products apart; ±0.6 kcal/mol)

Start: B[C@@H]1CC[C@]1(C)O
1. CC1(O)CBCC1; reaction energy -29.0 kcal/mol   barrier 29.8 kcal/mol
2. BC1CCC1=C.O; reaction energy 15.5 kcal/mol   barrier 72.3 kcal/mol
3. BC1CC=C1C.O; reaction energy 17.5 kcal/mol   barrier 72.8 kcal/mol

Start: C=C1O[C@@](C)(CO)[C@@](N)(F)S1
1. C=C1OC(C)(CO)C(=N)S1.F; reaction energy 5.7 kcal/mol   barrier 25.1 kcal/mol
2. CC(=S)OC(C)(CO)C(=N)F; reaction energy 1.0 kcal/mol   barrier 46.1 kcal/mol
3. C=C(S)OC(C)(CO)C(=N)F; reaction energy 18.4 kcal/mol   barrier 54.8 kcal/mol